Isomers by computed energy, kcal/mol (gas phase, no zero-point energy; best shapes found; ±0.7 kcal/mol)

| isomer | energy |
|---|---|
| C/C(=C/N)C(C)(N)CCN | 0 |
| C/C(CN)=N\C(C)CCN | 3 |
| C/C(CN)=N/C(C)CCN | 6 |
| C/C(=C/CN)C(C)(N)CN | 9 |
| C[C@@]1(CN)N[C@@]1(C)CCN | 13 |

| isomer | energy |
|---|---|
| C/C(Cl)=C/C=N | 0 |
| C/C(Cl)=C\C=N | 1 |
| CC#CC(N)Cl | 19 |
| CC(Cl)=C=CN | 19 |